Computed activation energies (gas phase, no zero-point energy; relative to separate molecules)

# O=C1COPO1.OCC=C(O)O
- O=C(O)[C@@H](CO)[C@@]1(O)COPO1: activation energy 14.4 ± 0.8 kcal/mol
- O/C=C\C(O)(O)OC1COPO1: activation energy 39.9 ± 0.9 kcal/mol
- OC(O)=CCOC1(O)COPO1: activation energy 42.5 ± 0.9 kcal/mol

# C=C1SC2=NC(=O)C2SN1N
- C=C1SC(N=C=O)=CSN1N: activation energy 16.9 ± 0.8 kcal/mol
- C=C(N=[NH2+])SC1=NC(=O)C1[S-]: activation energy 28.8 ± 2.1 kcal/mol